Computed reactions and their energies (electronic energies, gas phase; products apart; closed-shell steps only; ±0.6 kcal/mol)

reactant: O=CCN1O[SiH2]CC1=O
product: O=C1C[SiH2]ON1/C=C\O
reaction energy: 3 kcal/mol

reactant: O=CCN1O[SiH2]CC1=O
product: O=C/C=N\C(=O)C[SiH2]O
reaction energy: -27 kcal/mol

reactant: O=CCN1O[SiH2]CC1=O
product: O=C1C[SiH]2OCCN1O2
reaction energy: -30 kcal/mol

reactant: O=CCN1O[SiH2]CC1=O
product: O=CCN1O[SiH2]C=C1O
reaction energy: 16 kcal/mol

reactant: O=CCN1O[SiH2]CC1=O
product: O=C=C[SiH2]ONCC=O
reaction energy: 18 kcal/mol

reactant: O=CCN1O[SiH2]CC1=O
product: O=CC/N=C(\O)C[SiH]=O
reaction energy: -12 kcal/mol

reactant: C/C=C(\N)N1CCO1
product: CC1OCCN=C1N
reaction energy: -64 kcal/mol

reactant: C/C=C(\N)N1CCO1
product: C=N/C(N)=C/C.C=O
reaction energy: -24 kcal/mol

reactant: CC(F)C#CC=N
product: CC(F)=C=C=CN
reaction energy: 8 kcal/mol

reactant: CC(F)C#CC=N
product: CC=C=C(F)C=N
reaction energy: -1 kcal/mol

reactant: CC(F)C#CC=N
product: NC=C=C1CC1F
reaction energy: 23 kcal/mol

reactant: CC(F)C#CC=N
product: CC=C=C=C=N.F
reaction energy: 22 kcal/mol

reactant: CC(F)C#CC=N
product: CC1C(F)=C1C=N
reaction energy: 22 kcal/mol